Lowest calculated barriers found (gas phase, electronic energies; reactants and products apart; closed-shell steps only; from a machine-learned potential)

CON([SiH2]C)C(N)=O

| product | barrier (kcal/mol) | reaction energy (kcal/mol) |
|---|---|---|
| CO/N=C(\N)O[SiH2]C | 16 ± 1 | 0 ± 1 |
| CON([SiH2]C)C(=N)O | 50 ± 1 | 18 ± 1 |
| CO[SiH](C)NC(N)=O | 53 ± 1 | -78 ± 1 |
| C=O.C[SiH2]/N=C(/N)O | 54 ± 1 | -10 ± 1 |
| C=O.C[SiH2]/N=C(\N)O | 55 ± 1 | -11 ± 1 |

* * *

CP(C)C.CP(C)C1CO1

| product | barrier (kcal/mol) | reaction energy (kcal/mol) |
|---|---|---|
| CP(C)C1COP1(C)(C)C | 58 ± 2 | -25 ± 1 |
| C=PC.CC(CO)P(C)C | 94 ± 1 | -4 ± 1 |